Reactions found by calculation (electronic energies, gas phase; machine-learned potential)

reactant: CC/C(=N/C=[CH2:1])[NH:2]N
product: CCC(/N=C\[CH3:1])=[N:2]\N
bonds: broken N2–H3; formed C1–H3
reaction energy: -5.0 ± 0.6 kcal/mol
barrier: 27.2 ± 0.6 kcal/mol

reactant: CC/C(=N/C=[CH2:1])N[NH2:2]
product: CC[C-](/N=C/[CH3:1])[NH+]=[NH:2]
bonds: broken N2–H3; formed C1–H3
reaction energy: +9.0 ± 0.6 kcal/mol
barrier: 51.5 ± 0.6 kcal/mol

reactant: CC/C(=N/C=[CH2:1])[NH:2][NH2:3]
product: CCC(/N=C\[CH2:1][NH2:3])=[NH:2]
bonds: broken N2–N3; formed C1–N3
reaction energy: -20.4 ± 0.6 kcal/mol
barrier: 60.0 ± 2.1 kcal/mol

reactant: C=C/[N:1]=C(\NN)[CH2:2]C
product: C=C[NH:1]/C(NN)=[CH:2]\C
bonds: broken C2–H3; formed N1–H3
reaction energy: +6.8 ± 0.6 kcal/mol
barrier: 64.0 ± 0.6 kcal/mol

reactant: O=C(F)[NH:1][C][C:2]1=C[CH2:3]1
product: O=C(F)[N:1]=C=[C:2]=C[CH3:3]
bonds: broken N1–H4, C2–C3; formed C3–H4
reaction energy: -47.5 ± 0.6 kcal/mol
barrier: 35.0 ± 0.7 kcal/mol

reactant: O=C(F)[NH:1][C]C1=[CH:2]C1
product: O=C(F)[N:1]=C=C1C[CH2:2]1
bonds: broken N1–H3; formed C2–H3
reaction energy: -42.0 ± 0.6 kcal/mol
barrier: 41.0 ± 0.7 kcal/mol

reactant: FC(=[O:1])[NH:2][C][C:3]1=C[CH2:4]1
product: F/C([OH:1])=[N:2]\C#[C:3]C=[CH2:4]
bonds: broken N2–H5, C3–C4; formed O1–H5
reaction energy: -41.4 ± 0.6 kcal/mol
barrier: 53.5 ± 0.6 kcal/mol